Calculated barriers for different R in [R]C=[N+]=[N-] (dissociation) (electronic energies, gas phase; products apart; lowest routes found; machine-learned potential)

R = phenoxy: [N-]=[N+]=COc1ccccc1 → N#N.[CH]Oc1ccccc1

R,barrier / kcal/mol,reaction energy / kcal/mol
acetoxy,14.3 ± 0.5,2.8 ± 0.5
amino,11.6 ± 0.3,-15.1 ± 0.3
methylsulfonyl,30.5 ± 0.5,30.7 ± 0.5
acetamido,12.5 ± 0.5,-5.9 ± 0.5
trifluoromethoxy,13.9 ± 0.6,3.4 ± 0.6
hydroxy,10.9 ± 0.3,-2.3 ± 0.3
phenoxy,10.4 ± 0.7,-2.1 ± 0.7